Computed reactant, transition state and product (gas phase, electronic energies; ±0.6 kcal/mol)

C=NC1(C)COC1(C)C → C=C(C)OC/C(C)=N\C

Reactant (Å):
C -0.71 0.93 2.41
N -0.17 0.03 1.70
C 0.24 0.39 0.36
C 1.74 0.63 0.38
C -0.51 1.45 -0.46
O -0.57 0.56 -1.59
C -0.24 -0.59 -0.75
C -1.50 -1.34 -0.38
C 0.76 -1.50 -1.42
H -0.90 1.95 2.06
H -1.00 0.69 3.43
H 1.97 1.44 1.07
H 2.10 0.90 -0.61
H 2.27 -0.26 0.73
H 0.03 2.37 -0.70
H -1.51 1.68 -0.09
H -1.27 -2.14 0.33
H -2.23 -0.68 0.08
H -1.94 -1.77 -1.28
H 0.30 -1.98 -2.28
H 1.63 -0.94 -1.77
H 1.10 -2.27 -0.73

Transition state (Å), 47.4 kcal/mol above it:
C -1.24 0.35 1.96
N 0.09 0.37 1.72
C 0.52 0.74 0.52
C 2.01 0.79 0.33
C -0.28 1.51 -0.53
O -0.40 0.54 -1.57
C -0.34 -0.66 -0.84
C -1.53 -1.11 -0.24
C 0.72 -1.62 -1.28
H -1.90 1.12 1.58
H -1.52 -0.05 2.93
H 2.39 1.72 0.74
H 2.27 0.76 -0.72
H 2.49 -0.04 0.86
H 0.26 2.38 -0.91
H -1.26 1.82 -0.18
H -1.60 -2.17 -0.02
H -1.56 -0.59 0.99
H -2.45 -0.66 -0.62
H 0.47 -1.99 -2.27
H 1.70 -1.17 -1.32
H 0.75 -2.48 -0.60

Product (Å), at -2.5 kcal/mol:
C -1.49 1.54 2.27
N -0.11 1.09 2.18
C 0.37 0.82 1.04
C 1.80 0.40 0.93
C -0.41 0.98 -0.26
O 0.16 0.27 -1.34
C -0.04 -1.08 -1.37
C -0.67 -1.79 -0.42
C 0.57 -1.66 -2.60
H -1.67 2.45 1.68
H -1.73 1.76 3.30
H 2.34 1.06 0.25
H 1.87 -0.61 0.52
H 2.26 0.42 1.91
H -0.39 2.03 -0.55
H -1.45 0.69 -0.12
H -0.76 -2.85 -0.55
H -2.19 0.78 1.92
H -1.07 -1.35 0.48
H 0.12 -1.22 -3.48
H 1.64 -1.44 -2.63
H 0.43 -2.74 -2.62

Bond lengths, start to saddle to product (Å; atoms in order): C3-C7 1.56, 2.13, 3.09; C8-H18 1.09, 1.33, 3.79; C1-H18 3.22, 1.39, 1.09